Loss of ketene, calculated reaction energy and barrier (electronic energies, gas phase; products apart; closed-shell steps only)

(reaction energy, barrier; kcal/mol)
CC(=O)N1CC1>>C1CN1.C=C=O  35.2 ± 0.4  66.4 ± 0.4
CC(=O)N1CC1Cl>>C=C=O.ClC1CN1  34.0 ± 0.5  69.0 ± 0.5
CC(=O)OC1CN1S>>C=C=O.OC1CN1S  37.7 ± 0.6  73.6 ± 0.6
CC(=O)OC1CN1CCl>>C=C=O.OC1CN1CCl  38.5 ± 0.6  74.8 ± 0.6
CC(=O)OC1CN1c1ccco1>>C=C=O.OC1CN1c1ccco1  37.6 ± 0.8  76.9 ± 0.8
CC(=O)CN1CC1>>C=C=O.CN1CC1  28.2 ± 0.5  90.3 ± 0.5